Calculated barriers for different R in [R]CC(=O)SCC#C ([1,3] hydrogen shift) (gas phase, electronic energies; closed-shell steps only; lowest routes found; ±3 kJ/mol)

R = methoxymethyl: C#CCSC(=O)CCOC → C#CCS/C(O)=C/COC

R,barrier / kJ/mol,reaction energy / kJ/mol
acetyl,259,15
methylsulfonyl,277,44
difluoromethyl,291,74
H,296,86
4-chlorophenyl,298,58
methoxymethyl,302,64